Calculated reactions and barriers (gas phase, no zero-point energy; reactants and products apart)

C=C(C)[CH2:3][N+:2]#[C-:1]>>C=C(C)[CH2:3][C:1]#[N:2]
broken N2–C3; formed C1–C3
Ea = 1.67 ± 0.02 eV; reaction energy -1.00 ± 0.02 eV

C=C(C)[CH2:2][N+]#[C-:1]>>C=C(C)[CH:2]1N=[CH:1]1
broken C2–H3; formed C1–C2, C1–H3
Ea = 2.55 ± 0.02 eV; reaction energy +0.83 ± 0.02 eV

CC(C[N+]#[C-:1])=[CH2:2]>>CC1=[CH:2][CH:1]=NC1
broken C2–H3; formed C1–C2, C1–H3
Ea = 2.80 ± 0.02 eV; reaction energy -0.99 ± 0.02 eV

C[C:3]([CH2:2][N+]#[C-:1])=[CH2:4]>>C[C:3]#[CH:4].[N+](#[CH:1])[CH2-:2]
broken C2–C3, C4–H5; formed C1–H5
Ea = 3.79 ± 0.02 eV; reaction energy +3.53 ± 0.02 eV

OC(C(Br)=[CH2:2])=[CH2:1].OC(CBr)[PH2:3]>>O/C(=C(\Br)[CH2:2][PH:3]C(O)CBr)[CH3:1]
broken P3–H4; formed C1–H4, C2–P3
Ea = 1.29 ± 0.03 eV; reaction energy -1.29 ± 0.03 eV

OC(C(Br)=[CH2:2])=[CH2:1].OC(CBr)[PH2:3]>>O/C(=C(\Br)[CH3:2])[CH2:1][PH:3]C(O)CBr
broken P3–H4; formed C1–P3, C2–H4
Ea = 1.36 ± 0.09 eV; reaction energy -1.39 ± 0.03 eV

C=C(Br)[C:2](O)=[CH2:1].PC(CBr)[OH:3]>>C=C(Br)[C@:2](O)([CH3:1])[O:3][C@H](P)CBr
broken O3–H4; formed C1–H4, C2–O3
Ea = 1.93 ± 0.03 eV; reaction energy -0.75 ± 0.03 eV

C=C(O)[C:1](Br)=[CH2:2].PC(CBr)[OH:3]>>C=C(O)[C@:1](Br)([CH3:2])[O:3][C@H](P)CBr
broken O3–H4; formed C1–O3, C2–H4
Ea = 2.31 ± 0.03 eV; reaction energy -0.76 ± 0.03 eV

O/C=C(/[SiH2][NH+:4]1NCC=[C:3]1[Cl:2])[S-:1]>>O/C=C1/[SiH2][N:4]2NCC=[C:3]2[S:1]1.[ClH:2]
broken Cl2–C3, N4–H5; formed S1–C3, Cl2–H5
Ea = 1.02 ± 0.04 eV; reaction energy -0.86 ± 0.03 eV

O/[CH:1]=C(\[S-])[SiH2][NH+:3]1C(Cl)=CC[NH:2]1>>O[CH:1]1C(=S)[SiH2][NH:3]/C(Cl)=C\C[NH:2]1
broken N2–N3; formed C1–N2
Ea = 1.52 ± 0.09 eV; reaction energy -2.05 ± 0.03 eV

C=C[CH:3]=[CH2:2].C[CH:1]([SiH3])Cl>>C=C[C@H:3]([C@:1](C)([SiH3])Cl)[CH3:2]
broken C1–H4; formed C1–C3, H4–C2
Ea = 2.03 ± 0.09 eV; reaction energy -0.94 ± 0.02 eV

C(C=[CH2:3])=[CH2:2].CC(Cl)[SiH3:1]>>CC(Cl)[SiH2:1][CH2:3]/C=C/[CH3:2]
broken Si1–H4; formed Si1–C3, H4–C2
Ea = 2.17 ± 0.02 eV; reaction energy -1.40 ± 0.02 eV

C=C[CH:3]=[CH2:2].[SiH3]C(Cl)[CH3:1]>>C=C[C@@H:3]([CH2:1][C@@H]([SiH3])Cl)[CH3:2]
broken C1–H4; formed C1–C3, H4–C2
Ea = 2.50 ± 0.09 eV; reaction energy -0.81 ± 0.02 eV

C=C[CH:2]=[CH2:3].[SiH3]C(Cl)[CH3:1]>>C=C[CH2:2][CH2:3][CH2:1]C([SiH3])Cl
broken C1–H4; formed C1–C3, H4–C2
Ea = 3.87 ± 0.03 eV; reaction energy -0.83 ± 0.02 eV

C[C@H]([C@@H](C)CCl)[N:1](C)C[SH:2]>>CC(CCl)C(C)[NH+:1](C)C[S-:2]
broken S2–H3; formed N1–H3
Ea = 1.20 ± 0.03 eV; reaction energy +0.75 ± 0.03 eV

C[C@@H](CCl)[C@@H:1](C)[N:2](C)[CH2:3][SH:4]>>C[C@@H](CCl)[C@@H:1](C)[SH:4].C[N:2]=[CH2:3]
broken C1–N2, C3–S4; formed C1–S4
Ea = 3.57 ± 0.03 eV; reaction energy +0.57 ± 0.03 eV

CC(Br)[C:3]#[C:4]N.SCCC(=[CH2:1])[SH:2]>>CC(Br)/[C:3]([CH2:1]C(CCS)=[S:2])=[CH:4]\N
broken S2–H5; formed C1–C3, H5–C4
Ea = 1.09 ± 0.04 eV; reaction energy -1.99 ± 0.04 eV

CC(Br)[C:3]#C[NH2:4].SCC[C:2](S)=[CH2:1]>>C[C@H](Br)[C:3](=C=[NH:4])[CH2:1][C@@H:2](S)CCS
broken N4–H5; formed C1–C3, C2–H5
Ea = 1.13 ± 0.04 eV; reaction energy -1.54 ± 0.04 eV